Calculated reaction path (electronic energies, gas phase; machine-learned potential, ±3 kJ/mol)

C[C@]1(O)NCO[C@@H]1F → CC(=O)C(F)OCN

Start (Å)
C 0.88 1.57 0.11
C 0.16 0.33 -0.36
O -0.06 0.34 -1.76
N -1.11 0.13 0.32
C -1.38 -1.28 0.15
O -0.11 -1.94 -0.01
C 0.88 -1.00 -0.09
F 1.53 -0.90 1.13
H 1.81 1.67 -0.44
H 1.10 1.52 1.17
H 0.26 2.44 -0.09
H -0.76 0.97 -1.93
H -0.99 0.35 1.30
H -1.96 -1.46 -0.75
H -1.89 -1.69 1.02
H 1.62 -1.28 -0.83

Saddle point (Å), 175 kJ/mol above the start
C 1.21 1.33 0.32
C 0.18 0.53 -0.44
O -0.44 1.15 -1.46
N -1.12 0.23 0.40
C -1.29 -1.22 0.43
O -0.56 -1.68 -0.69
C 0.59 -0.92 -0.78
F 1.52 -1.39 0.14
H 1.57 0.83 1.21
H 0.78 2.30 0.57
H 2.06 1.51 -0.34
H -1.47 0.81 -0.58
H -1.18 0.69 1.30
H -2.33 -1.51 0.29
H -0.89 -1.63 1.35
H 1.00 -1.01 -1.78

Product (Å), +44 kJ/mol from the start
C 1.40 1.51 0.04
C 0.52 0.73 -0.89
O -0.16 1.24 -1.75
N -1.43 0.11 0.81
C -1.30 -1.28 0.47
O -0.61 -1.45 -0.76
C 0.60 -0.81 -0.84
F 1.43 -1.20 0.20
H 1.24 1.20 1.07
H 1.20 2.57 -0.08
H 2.45 1.30 -0.20
H -2.15 0.57 0.27
H -1.61 0.24 1.80
H -2.24 -1.80 0.30
H -0.76 -1.78 1.27
H 1.05 -1.14 -1.77

Bond lengths, start to saddle to product (Å; atoms in order): C2-N4 1.46, 1.58, 2.66; O3-H12 0.96, 1.39, 2.92; N4-H12 2.42, 1.19, 1.01


C/C(C1=C(F)CO1)=C(/O)F → C/C(C(=O)F)=C1\OCC1F ([1,5] hydrogen shift)

Start (Å)
C -1.42 -1.01 1.26
C -0.54 0.09 0.75
C -0.46 1.29 1.35
O 0.25 2.37 1.02
F -1.17 1.56 2.44
C 0.25 -0.15 -0.43
C 1.22 0.35 -1.21
F 1.96 1.47 -1.19
C 1.11 -0.81 -2.13
O 0.06 -1.30 -1.22
H -2.06 -1.38 0.46
H -0.82 -1.85 1.62
H -2.04 -0.66 2.08
H 0.82 2.19 0.26
H 1.94 -1.51 -2.16
H 0.69 -0.63 -3.12

Saddle point (Å), 77 kJ/mol above the start
C -1.35 -1.10 1.46
C -0.43 -0.06 0.86
C -0.50 1.29 1.15
O 0.07 2.23 0.51
F -1.35 1.69 2.08
C 0.31 -0.27 -0.29
C 1.16 0.60 -1.05
F 2.38 1.04 -0.61
C 1.10 -0.49 -2.11
O 0.12 -1.20 -1.24
H -2.12 -1.39 0.74
H -0.79 -1.99 1.73
H -1.83 -0.71 2.35
H 0.39 1.75 -0.50
H 2.01 -1.08 -2.20
H 0.65 -0.28 -3.07

Product (Å), -138 kJ/mol from the start
C -1.43 -1.03 1.37
C -0.58 0.08 0.80
C -0.48 1.41 1.40
O 0.09 2.37 0.98
F -1.15 1.49 2.57
C 0.13 -0.10 -0.32
C 1.09 0.68 -1.18
F 2.29 0.97 -0.59
C 1.12 -0.60 -2.02
O 0.16 -1.22 -1.10
H -2.23 -1.30 0.68
H -0.82 -1.92 1.53
H -1.87 -0.73 2.31
H 0.70 1.58 -1.64
H 2.07 -1.12 -1.99
H 0.71 -0.54 -3.02

Changing bonds at start, saddle and product (Å; atoms numbered as listed): O4-H14 0.96, 1.16, 2.81; C7-H14 2.39, 1.49, 1.09